Easiest computed reactions found for Nc1ccc(CF)cc1, by partner (gas phase, no zero-point energy; relative to separate molecules; ±4 kJ/mol)

barrier and reaction energy in kJ/mol
ozone → N[C@@]12C=CC(CF)=C[C@@H]1OOO2   33   -103
phosphaethene → NC1=C[C@@H]2PC[C@H]1C=C2CF   82   -39
hydrogen bromide → NC1=C[C@@H](Br)[C@H](CF)C=C1   121   49
cyclopentadiene → NC1=CC=C(CF)[C@@H]2[C@H]1[C@@H]1C=C[C@H]2C1   131   4
methylborane → CBC1C=C(CF)CC=C1N   142   -8
methyl vinyl ether → CO[C@@H]1C[C@@H]2C=C(N)[C@H]1C=C2CF   154   9
isoprene → C=C[C@@]1(C)C[C@]2(N)C=C[C@@]1(CF)C=C2   169   47
vinyl alcohol → NC1=CC=C(CF)C(CC=O)C1   174   -6